Substitution at carbon: 10 computed examples (gas phase, no zero-point energy; relative to the pair in contact; products in contact; closed-shell steps only)

(barrier, reaction energy; kcal/mol)
C=C[O-].CC(=O)OCC(C)C → C=COCC(C)C.CC(=O)[O-]: 58.2 ± 0.5, -7.3 ± 0.5
COC(=O)CC(F)F.[Cl-] → CCl.O=C([O-])CC(F)F: 63.7 ± 0.7, 6.8 ± 0.6
C=C[O-].COC(C)=O → CC(=O)[O-].CCC=O: 56.6 ± 0.3, -34.5 ± 0.3
CC(=O)OCC1CC1.[Br-] → BrCC1CC1.CC(=O)[O-]: 34.1 ± 0.7, 17.6 ± 0.6
CCCC(=O)OC.[C-]#N → CC#N.CCCC(=O)[O-]: 61.9 ± 0.7, -29.6 ± 0.6
COC(=O)COC(C)=O.[Br-] → CC(=O)OCBr.CO[C-]=O: 74.8 ± 0.7, 70.1 ± 0.8
CC(=O)OCC(F)F.[Cl-] → CC(=O)OCC(F)Cl.[F-]: 41.0 ± 0.6, 28.2 ± 0.6
COC(=O)CS(C)=O.[Cl-] → CO[C-]=O.CS(=O)CCl: 77.8 ± 0.6, 65.7 ± 0.7
COC(=O)CS(C)=O.[C-]#N → CC#N.COC(=O)CS[O-]: 62.8 ± 0.7, -6.7 ± 0.7
C=[O+]C.CC(=O)OCOC(F)(F)F → C=O.CC(=O)[O+](C)COC(F)(F)F: 64.8 ± 0.9, 17.7 ± 0.9